Computed reactions, easiest found (gas phase, no zero-point energy; products apart; closed-shell steps only; machine-learned potential, ±0.7 kcal/mol)

From OCC(S)(Br)OCBr

| product | reaction energy (kcal/mol) | barrier (kcal/mol) | kind |
|---|---|---|---|
| Br.OCC(=S)OCBr | 4.0 | 22.9 | loss of hydrogen bromide |
| Br.C=O.OCC(=S)Br | 29.3 | 37.9 |  |
| OCBr.OCC(=S)Br | 13.1 | 42.9 |  |
| O/C=C(\Br)OCBr.S | 22.2 | 70.3 | loss of hydrogen sulfide |
| OC(Br)(CS)OCBr | -10.2 | 80.1 |  |

From CC(=O)C(C)C(=O)CON

| product | reaction energy (kcal/mol) | barrier (kcal/mol) | kind |
|---|---|---|---|
| CC(=O)C(C)/C(O)=C/ON | 8.3 | 52.1 |  |
| C=O.CC(=O)C(C)C(N)=O | -37.4 | 56.4 | loss of formaldehyde |
| C/C=C(\O)CON.C=C=O | 37.5 | 62.1 | loss of ketene |
| C/C(O)=C(\C)C(=O)CON | 1.7 | 65.1 | [1,3] hydrogen shift |
| CC(=O)C(C)/C(O)=C\ON | 10.7 | 69.2 | [1,3] hydrogen shift |
| C=C(O)C(C)C(=O)CON | 11.6 | 72.5 | [1,3] hydrogen shift |